Easiest reactions found, calculated (gas phase, electronic energies; reactants and products apart; closed-shell steps only)

From CC(F)N(C)C.O=C1C[SiH2]1
  C=C(OC(C)N(C)C)[SiH2]F   barrier 2.4 ± 0.7 kcal/mol, reaction energy -76.5 ± 0.7 kcal/mol
  CN(C)[C@](C)(F)[C@]1(O)C[SiH2]1   barrier 73.4 ± 0.7 kcal/mol, reaction energy -25.7 ± 0.7 kcal/mol

From C=C1NC(SC#CCS)O1
  C=C([O-])/[NH+]=C/SC#CCS   barrier 31.2 ± 0.7 kcal/mol, reaction energy +6.0 ± 0.7 kcal/mol
  C=C([O-])/[NH+]=C\SC#CCS   barrier 36.5 ± 0.7 kcal/mol, reaction energy +3.4 ± 0.7 kcal/mol
  C=C=O.N=CSC#CCS   barrier 37.9 ± 0.7 kcal/mol, reaction energy +3.3 ± 0.7 kcal/mol
  C=C1NC(C(=C=S)CS)O1   barrier 43.9 ± 0.7 kcal/mol, reaction energy -16.2 ± 0.7 kcal/mol
  C=C(NC=O)C(=C=S)CS   barrier 52.7 ± 0.7 kcal/mol, reaction energy -46.1 ± 0.7 kcal/mol

From BCC(C)N=C=CC
  BC(C)C#N.C=CC   barrier 14.7 ± 0.6 kcal/mol, reaction energy +5.3 ± 0.6 kcal/mol
  C/C=C/N1BCC1C   barrier 23.3 ± 0.6 kcal/mol, reaction energy -33.7 ± 0.6 kcal/mol
  B/C=C/C.CCC#N   barrier 37.5 ± 0.6 kcal/mol, reaction energy -1.7 ± 0.6 kcal/mol
  BCC=C.CCC#N   barrier 46.6 ± 0.6 kcal/mol, reaction energy +2.7 ± 0.6 kcal/mol

From CO[C@]1([C@H](C)CBr)CNPO1
  CO[C@@H](CNP=O)[C@H](C)CBr   barrier 62.0 ± 0.8 kcal/mol, reaction energy -8.9 ± 0.8 kcal/mol

From CNC(C)C#CC(=O)C(C)C
  C#CC(=O)C(C)C.C/C=N/C   barrier 63.0 ± 0.8 kcal/mol, reaction energy +20.1 ± 0.8 kcal/mol
  C#CC(=O)C(C)C.C/C=N\C   barrier 65.0 ± 0.8 kcal/mol, reaction energy +23.7 ± 0.8 kcal/mol
  CNC(C)C#CC(O)=C(C)C   barrier 72.9 ± 0.8 kcal/mol, reaction energy +7.4 ± 0.8 kcal/mol

From CC1ONCOC1(C)C
  CC(O)C(C)(C)OC=N   barrier 61.1 ± 2.1 kcal/mol, reaction energy -32.8 ± 0.6 kcal/mol
  C=NOC(C)C(C)(C)O   barrier 64.4 ± 0.6 kcal/mol, reaction energy +1.8 ± 0.7 kcal/mol
  CC(=O)C(C)(C)OCN   barrier 65.7 ± 2.1 kcal/mol, reaction energy -32.0 ± 0.7 kcal/mol
  C=C(C)C(C)ONCO   barrier 75.1 ± 0.6 kcal/mol, reaction energy +13.0 ± 0.6 kcal/mol
  C=CC(C)(C)OCNO   barrier 76.7 ± 0.7 kcal/mol, reaction energy +18.7 ± 0.6 kcal/mol
  CC(C)(C)C1OCNO1   barrier 96.5 ± 0.7 kcal/mol, reaction energy +0.2 ± 0.6 kcal/mol

From C=C1CCC(OCC)OC1
  C=C(C)CCC(=O)OCC   barrier 63.4 ± 0.4 kcal/mol, reaction energy -20.6 ± 0.4 kcal/mol
  C=C.C=C1CCC(O)OC1   barrier 74.7 ± 0.4 kcal/mol, reaction energy +15.9 ± 0.4 kcal/mol

From COC(=N)C(C)OCC=O
  CO[C@]1(N)OC=CO[C@H]1C   barrier 38.8 ± 0.7 kcal/mol, reaction energy -1.0 ± 0.7 kcal/mol
  COC1=C(C)OCC(O)N1   barrier 41.9 ± 0.7 kcal/mol, reaction energy +0.9 ± 0.7 kcal/mol
  C=CO.COC(=N)C(C)=O   barrier 59.2 ± 0.7 kcal/mol, reaction energy +7.9 ± 0.7 kcal/mol
  CC(C#N)OCC=O.CO   barrier 66.7 ± 0.7 kcal/mol, reaction energy +16.4 ± 0.7 kcal/mol
  COC(=N)C(C)O/C=C/O   barrier 71.3 ± 0.7 kcal/mol, reaction energy +13.7 ± 0.7 kcal/mol
  CO[C@]1(N)C(=O)CO[C@H]1C   barrier 80.1 ± 0.7 kcal/mol, reaction energy -6.0 ± 0.7 kcal/mol
  COC(=N)[C@H]1C[C@@H](O)CO1   barrier 87.0 ± 0.7 kcal/mol, reaction energy -7.9 ± 0.7 kcal/mol

From CC1(C)C=C(Br)N1
  CC(C)=CC(=N)Br   barrier 27.6 ± 0.5 kcal/mol, reaction energy -21.8 ± 0.5 kcal/mol
  Br.C#CN=C(C)C   barrier 56.4 ± 0.5 kcal/mol, reaction energy +19.9 ± 0.5 kcal/mol
  C=C(C)CC(=N)Br   barrier 72.8 ± 0.5 kcal/mol, reaction energy -19.8 ± 0.5 kcal/mol
  CC1(C)[C@H]2[C@@H](Br)N21   barrier 74.7 ± 0.5 kcal/mol, reaction energy +19.6 ± 0.5 kcal/mol
  C.CC1=CC(Br)=N1   barrier 87.2 ± 0.5 kcal/mol, reaction energy +45.1 ± 0.5 kcal/mol

From CC1(C)C(=O)NC1(F)C(=O)O
  CC(C)=C(F)C(=O)O.N=C=O   barrier 57.1 ± 0.8 kcal/mol, reaction energy +13.7 ± 0.8 kcal/mol
  C=C(C)C(=O)NC(F)=C(O)O   barrier 57.3 ± 0.8 kcal/mol, reaction energy +32.1 ± 0.8 kcal/mol
  CC(C)=C=O.N=C(F)C(=O)O   barrier 69.2 ± 0.8 kcal/mol, reaction energy +38.0 ± 0.8 kcal/mol
  CC1(C)C(=O)NC1F.O=C=O   barrier 78.1 ± 0.8 kcal/mol, reaction energy -8.1 ± 0.8 kcal/mol
  CC(C)C1(F)NC(=O)OC1=O   barrier 83.1 ± 0.8 kcal/mol, reaction energy -14.0 ± 0.8 kcal/mol
  CC(C)C(F)(N=C=O)C(=O)O   barrier 104.4 ± 0.8 kcal/mol, reaction energy -4.4 ± 0.8 kcal/mol
  CC(C)C(=O)/N=C(\F)C(=O)O   barrier 118.7 ± 0.8 kcal/mol, reaction energy +9.6 ± 0.8 kcal/mol

From CC1(CO)CCC=C1Cl
  C=O.CC1=C(Cl)CCC1   barrier 46.7 ± 0.6 kcal/mol, reaction energy +19.2 ± 0.6 kcal/mol
  C[C@]12CCC[C@@]1(Cl)OC2   barrier 73.7 ± 0.6 kcal/mol, reaction energy +2.8 ± 0.6 kcal/mol
  CC1=C(Cl)C=CC1.CO   barrier 77.1 ± 2.1 kcal/mol, reaction energy +22.8 ± 0.6 kcal/mol
  C[C@]12CC[C@H](OC1)[C@H]2Cl   barrier 83.6 ± 0.7 kcal/mol, reaction energy -4.3 ± 0.6 kcal/mol
  C=O.CC1CCC=C1Cl   barrier 92.8 ± 0.7 kcal/mol, reaction energy +21.9 ± 0.6 kcal/mol
  CC1(O)CCCC=C1Cl   barrier 101.5 ± 0.6 kcal/mol, reaction energy -6.1 ± 0.6 kcal/mol

From CB1CC=CC1.O=CC(F)Br
  CB1CC=CC[C@H]([C@@H](F)Br)O1   barrier 14.3 ± 0.8 kcal/mol, reaction energy -51.7 ± 0.8 kcal/mol
  CB1C=C[C@H](OC[C@H](F)Br)C1   barrier 32.2 ± 0.8 kcal/mol, reaction energy -15.1 ± 0.8 kcal/mol
  CB1CC=C[C@H]1[C@@H](O)[C@@H](F)Br   barrier 64.2 ± 0.8 kcal/mol, reaction energy -20.0 ± 0.8 kcal/mol